Loss of water: 4 computed examples (gas phase, electronic energies; products apart; closed-shell steps only; ±0.6 kcal/mol)

(barrier, reaction energy; kcal/mol)
- CC[C@H](Br)[C@](C)(O)CC → CC/C(C)=C(\Br)CC.O: 74.3, 14.5
- NC1(CCO)CC1=O → C=CC1(N)CC1=O.O: 71.5, 13.6
- CCC#C[C@H](SCC)[C@@H](C)O → C/C=C(/C#CCC)SCC.O: 67.5, 10.0
- CC/C(CN)=N/C(C)O → C/C=N/C(=C\N)CC.O: 57.8, 9.5